Calculated reaction energies (gas phase, no zero-point energy; products apart; ±0.6 kcal/mol)

**C=C(N)C(O)(S)OC**

| product | reaction energy (kcal/mol) | kind |
|---|---|---|
| C=C(N)C(=O)OC.S | -9 | loss of hydrogen sulfide |
| CO[C@]1(O)S[C@@]1(C)N | -5 |  |
| COC(=O)C(C)(N)S | -26 |  |
| C=C(N)C(O)=S.CO | 3 | loss of methanol |
| C=C(N)C(=S)OC.O | -2 | loss of water |
| C=C(N)C(=O)S.CO | 1 | loss of methanol |

**C[C@H]1B[C@@]1(C)CN**

| product | reaction energy (kcal/mol) | kind |
|---|---|---|
| C[C@H]1[BH2-][C@]1(C)C=[NH2+] | -23 | [1,3] hydrogen shift |